Loss of isocyanic acid, calculated barrier and reaction energy (gas phase, no zero-point energy; products apart; closed-shell steps only)

(barrier, reaction energy; kcal/mol)
NC(=O)C1CCCC1=O | N=C=O.OC1=CCCC1 | 43.4 ± 0.6 | +31.0 ± 0.6
C[Si](C)(C)[C@@H]1CC[C@H](C(N)=O)C1=O | C[Si](C)(C)C1CCC=C1O.N=C=O | 44.5 ± 0.9 | +34.0 ± 0.9
CP(C)[C@@H]1CC[C@H](C(N)=O)C1=O | CP(C)C1CCC=C1O.N=C=O | 44.6 ± 0.8 | +31.9 ± 0.8
CC(=O)[C@@H]1CC[C@H](C(N)=O)C1=O | CC(=O)C1CCC=C1O.N=C=O | 45.1 ± 0.8 | +28.5 ± 0.8
NC(=O)[C@@H]1CC[C@@H](B(O)O)C1=O | N=C=O.OB(O)C1CCC=C1O | 45.9 ± 0.9 | +33.6 ± 0.8
CNC(C)(C)CONC=O | CNC(C)(C)CO.N=C=O | 80.0 ± 2.1 | -36.4 ± 0.7
NC(=O)C[C@@H]1C=CO[C@@H](S)C1 | C[C@@H]1C=CO[C@@H](S)C1.N=C=O | 85.9 ± 0.8 | +15.9 ± 0.8
CC(=O)[C@@H]1CC[C@@H](C(N)=O)C1=O | CC(=O)C1CCCC1=O.N=C=O | 87.8 ± 0.8 | +18.4 ± 0.8
NC(=O)C1CCCC1=O | N=C=O.O=C1CCCC1 | 89.4 ± 0.6 | +19.5 ± 0.6
C[Si](C)(C)[C@@H]1CC[C@H](C(N)=O)C1=O | C[Si](C)(C)C1CCCC1=O.N=C=O | 89.5 ± 0.9 | +20.5 ± 0.9